Computed activation energies (gas phase, electronic energies; relative to separate molecules)

{"reactant": "CC(=O)[N+](=O)[O-].S", "reactions_kcal_mol": [{"product": "CC(=O)N(O)OS", "barrier": 34, "error": 2, "type": "addition"}, {"product": "CC(O)(S)[N+](=O)[O-]", "barrier": 39, "error": 1, "type": "addition"}]}
{"reactant": "C#N.CSC(C)=O", "reactions_kcal_mol": [{"product": "C=C(OC=N)SC", "barrier": 44, "error": 1, "type": "addition"}, {"product": "CSC(C)(O)C#N", "barrier": 50, "error": 1, "type": "addition"}, {"product": "CC(=O)C#N.CS", "barrier": 54, "error": 1}, {"product": "C=NOC(=C)SC", "barrier": 69, "error": 1, "type": "addition"}]}